Calculated relative energies of isomers, kcal/mol (gas phase, electronic energies; best shapes found; from a machine-learned potential, ±0.7 kcal/mol)

COC1=[NH+]C([NH-])=CC1F  0
CO/C(=C\F)N[C]C=N  38
CO/C(CF)=N\C1=CN1  49
CO/C(=C\F)NC1=CN1  59
CO[C-](CF)/[NH+]=C1C=N\1  74

---

CC(C)(C)N1C(=O)CC(=O)NC1=O  0
CC(C)(C)N1C(=O)CC(O)=NC1=O  14
CC(C)(C)N1C(=O)CC(=O)N=C1O  20
CC(=O)N(C(=O)N=C=O)C(C)(C)C  21
CC(C)(C)/N=C(\O)CC(=O)N=C=O  32
CC(C)(C)N(C(N)=O)C(=O)C=C=O  34

---

C=CC([O-])(C=C)c1cccs1  0
C=CO/C(=C/[CH2-])c1cccs1  8
C=CC(O)(C=C)c1[c-]ccs1  17
[CH-]=CC(O)(C=C)c1cccs1  23
C=[C-]C(O)(C=C)c1cccs1  24

---

C=C[C@@](O)(Cl)[C@@H](C)CF  0
C=C[C@@](C)(O)[C@H](Cl)CF  2
C[C@H]1O[C@@]1(C)[C@H](Cl)CF  10

---

CC(C)CC(O)CN[N+](=O)[O-]  0
CC(C)CC(O)C/N=[N+](\[O-])O  7
CC(C)CC1CN[N+]([O-])(O)O1  44

---

C[C@@H]1[C@H](C)OC[C@@H]1ON  0
C/C=C(/C)C(CO)ON  9
CC[C@@]1(C)OC[C@@H]1ON  14

---

C=CC([O-])(C=C)N(C)C  0
C=[C-]C(O)(C=C)N(C)C  25
C=CC1(N(C)C)[CH-]CO1  40

---

O=C1CC(=O)N(C(F)(F)F)C(=O)N1  0
O=c1cc(O)[nH]c(=O)n1C(F)(F)F  9
O=C1C/C(=N/C(F)(F)F)OC(=O)N1  10
O=C=NC(=O)CC(=O)NC(F)(F)F  10
O=C1CC(O)=NC(=O)N1C(F)(F)F  13
O=C1CC(=O)N(C(F)(F)F)C(O)=N1  19
O=C=NC(=O)C/C(O)=N/C(F)(F)F  21
O=C=CC(=O)NC(=O)NC(F)(F)F  25

---

CCCC(C=O)NCF  0
CCC/C(CO)=N\CF  4
CCC/C(=N/CF)OC  7
CCC/C(CO)=N/CF  8
CCCC1(NCF)CO1  17

---

N#C[CH-]c1ccc(F)cc1  0
N#CCc1[c-]cc(F)cc1  31
N=C=[C-]c1ccc(F)cc1  35
N#C[C-]=C1C=CC(F)C=C1  37
[CH-]=C1C=CC(F)=CC1C#N  64
N#CC1[C-]2C=CC1(F)C=C2  81